Computed barriers for different R in [R]C1=CC1 with ethanol (addition) (gas phase, no zero-point energy; relative to separate molecules; lowest routes found)

R = dihydroxyboryl: CCO.OB(O)C1=CC1 → CCOC1(B(O)O)CC1

barrier, reaction energy (kJ/mol)
- methyl  170 ± 1  -171 ± 1
- chloromethyl  156 ± 2  -179 ± 2
- 2-oxopropyl  164 ± 2  -181 ± 2
- methylthio  176 ± 2  -170 ± 2
- trimethylsilyl  180 ± 3  -141 ± 3
- dihydroxyboryl  178 ± 3  -153 ± 3
- H  169 ± 1  -179 ± 1
- bromo  164 ± 2  -192 ± 2
- amino  148 ± 2  -174 ± 2
- carboxymethyl  171 ± 2  -176 ± 2
- 2-hydroxyethyl  184 ± 2  -168 ± 2
- silyl  183 ± 2  -145 ± 2